[1,3] hydrogen shift, calculated (gas phase, no zero-point energy; closed-shell steps only; ±0.6 kcal/mol)

(reaction energy; kcal/mol)
O=CN1CNC1=S | O=CN1CN=C1S | 14.7
[BH3-]C(C#[O+])C=C | BC(C=C)C=O | -15.1
CC1(F)CNC1=O | CC1(F)CN=C1O | 15.0
OC1=C(Cl)C2(Cl)CCN2N1 | [O-]C1=C(Cl)C2(Cl)CCN2[NH2+]1 | 17.9
C=CCN(C)C(=S)C1CN1 | C=CC[NH+](C)/C([S-])=C1/CN1 | 43.4
CN[C@H]1N=C(N)C(=O)C[C@H]1C | CN[C@H]1NC(=N)C(=O)C[C@H]1C | 3.0
C=CC#CCNC1CC1 | C=CC#CC[NH2+]C1[CH-]C1 | 70.0